Computed reactions and barriers (electronic energies, gas phase; relative to separate molecules; closed-shell steps only; machine-learned potential)

C[C@@H]1[C@H:1]2[S:2][C@@:3]12O.FC1(Br)C=[N:4]O1>>C[C@H](/[CH:1]=[N+:4]1\[CH-][C@](F)(Br)O1)[C:3](O)=[S:2]
broken C1-S2, C1-C3; formed C1-N4
barrier 46.8 ± 2.2 kcal/mol   energy change -34.2 ± 0.8 kcal/mol